Calculated reaction path (gas phase, electronic energies; machine-learned potential, ±0.8 kcal/mol)

OCC(S)Cc1ccc(F)cc1 → C=C(S)Cc1ccc(F)cc1.O (loss of water)

Start (Å)
C -0.109 -0.988 -0.431
C 0.926 -0.282 -1.306
C 1.425 -1.201 -2.412
O 2.321 -0.569 -3.292
C -0.738 -0.100 0.607
C -1.567 0.957 0.224
C -2.132 1.805 1.167
C -1.862 1.577 2.505
F -2.404 2.395 3.423
C -1.055 0.539 2.926
C -0.493 -0.294 1.963
S 2.322 0.389 -0.352
H -0.885 -1.387 -1.092
H 0.362 -1.844 0.055
H 0.481 0.604 -1.764
H 0.578 -1.527 -3.017
H 1.873 -2.093 -1.957
H 3.003 -0.161 -2.748
H -1.775 1.122 -0.825
H -2.772 2.627 0.882
H -0.869 0.395 3.980
H 0.147 -1.108 2.277
H 2.717 -0.786 0.156

Saddle point (Å), 71.3 kcal/mol above the start
C 0.000 -1.217 -0.228
C 1.223 -0.658 -0.932
C 1.565 -1.166 -2.229
O 1.069 0.272 -3.125
C -0.688 -0.217 0.666
C -1.328 0.896 0.120
C -1.958 1.832 0.929
C -1.937 1.640 2.299
F -2.545 2.543 3.090
C -1.314 0.553 2.880
C -0.690 -0.373 2.048
S 2.560 -0.097 0.095
H -0.706 -1.561 -0.989
H 0.268 -2.093 0.371
H 0.944 0.413 -1.952
H 0.903 -1.876 -2.709
H 2.604 -1.242 -2.519
H 1.849 0.755 -3.434
H -1.334 1.035 -0.954
H -2.459 2.695 0.517
H -1.317 0.442 3.954
H -0.191 -1.227 2.488
H 2.980 -1.277 0.585

Product (Å), 6.5 kcal/mol from the start
C 0.211 -1.597 -0.186
C 1.447 -1.085 -0.880
C 1.669 -1.262 -2.188
O 0.286 1.613 -2.880
C -0.500 -0.561 0.650
C -1.120 0.535 0.046
C -1.766 1.497 0.811
C -1.783 1.349 2.188
F -2.410 2.274 2.931
C -1.179 0.281 2.821
C -0.537 -0.674 2.037
S 2.701 -0.340 0.114
H -0.463 -1.989 -0.949
H 0.500 -2.430 0.458
H 0.859 0.931 -2.517
H 0.947 -1.792 -2.796
H 2.575 -0.915 -2.665
H 0.799 2.420 -2.820
H -1.089 0.653 -1.029
H -2.249 2.348 0.357
H -1.215 0.203 3.898
H -0.059 -1.519 2.516
H 1.875 0.133 1.056

Changing bonds at start, saddle and product (Å; atoms numbered as listed): C2-H15 1.09, 1.51, 2.66; C3-O4 1.41, 1.77, 3.27; O4-H15 2.66, 1.19, 0.96


C/C=C(\N=C\O)N(C)OCO → CCC(/N=C/O)=N\C.O=CO (loss of formic acid)

Start (Å)
C -0.738 1.919 -2.119
C -0.432 1.475 -0.727
C -0.561 0.212 -0.284
N -0.919 -0.811 -1.175
C -1.329 -1.920 -0.716
O -1.672 -2.919 -1.542
N -0.413 -0.146 1.079
C -0.195 0.918 2.041
O 0.574 -1.185 1.240
C 1.844 -0.881 0.711
O 2.616 -0.052 1.532
H -1.523 2.677 -2.122
H -1.055 1.085 -2.735
H 0.143 2.376 -2.574
H -0.116 2.233 -0.025
H -1.448 -2.183 0.327
H -1.531 -2.589 -2.439
H 0.688 1.528 1.838
H -0.084 0.451 3.016
H -1.085 1.544 2.047
H 2.306 -1.860 0.577
H 1.754 -0.364 -0.243
H 2.810 -0.532 2.341

Saddle point (Å), 23.9 kcal/mol above the start
C 0.088 1.483 -2.135
C -0.072 1.198 -0.681
C -0.853 0.168 -0.165
N -1.384 -0.761 -1.086
C -1.466 -1.967 -0.698
O -2.001 -2.909 -1.480
N -0.947 -0.103 1.130
C -0.626 0.904 2.124
O 0.810 -1.164 1.262
C 1.753 -0.526 0.624
O 2.527 0.388 1.382
H -0.596 2.283 -2.425
H -0.137 0.609 -2.736
H 1.098 1.832 -2.348
H 0.277 1.953 0.009
H -1.122 -2.345 0.257
H -2.286 -2.468 -2.290
H 0.261 1.499 1.913
H -0.481 0.394 3.071
H -1.494 1.560 2.217
H 2.396 -1.210 0.051
H 1.278 0.152 -0.208
H 2.608 0.004 2.259

Product (Å), -52.5 kcal/mol from the start
C -0.377 2.217 -1.637
C 0.387 1.079 -0.959
C -0.540 0.148 -0.222
N -0.944 -0.952 -1.007
C -1.197 -2.042 -0.408
O -1.656 -3.104 -1.070
N -1.011 0.287 0.957
C -0.708 1.477 1.732
O 1.433 -2.773 1.027
C 2.251 -1.898 0.953
O 2.056 -0.639 1.359
H -1.016 2.729 -0.919
H -1.013 1.833 -2.433
H 0.309 2.947 -2.060
H 1.128 1.482 -0.272
H -1.063 -2.222 0.650
H -1.729 -2.842 -1.997
H 0.129 2.076 1.371
H -0.507 1.180 2.761
H -1.600 2.104 1.755
H 3.254 -2.025 0.540
H 0.920 0.488 -1.701
H 1.124 -0.576 1.627

Bond lengths, start to saddle to product (Å; atoms in order): N7-O9 1.44, 2.06, 3.92; C10-H22 1.09, 1.17, 3.81; C2-H22 2.90, 1.77, 1.09